Easiest reactions found, calculated (electronic energies, gas phase; products apart; closed-shell steps only)

Reactant: C[C@H]1C[C@]1(C#N)CCl
Product: C=CCC(=C=N)CCl
Barrier: 54.2 ± 0.6 kcal/mol
Reaction energy: 21.8 ± 0.6 kcal/mol

Reactant: C[C@H]1C[C@]1(C#N)CCl
Product: CCC/C(C#N)=C\Cl
Barrier: 72.0 ± 2.1 kcal/mol
Reaction energy: -5.4 ± 0.6 kcal/mol

Reactant: C[C@H]1C[C@]1(C#N)CCl
Product: C[C@H]1C[C@@]12C(=N)[C@H]2Cl
Barrier: 114.9 ± 0.6 kcal/mol
Reaction energy: 45.5 ± 0.6 kcal/mol

Reactant: CC(C)(C)[C@H]1O[C@H](N)N1CCl
Product: C=NC(OC=N)C(C)(C)C.Cl
Barrier: 22.8 ± 0.8 kcal/mol
Reaction energy: 10.4 ± 0.8 kcal/mol

Reactant: CC/C(OC)=C(/CO)NC
Product: C.C=C(OC)/C(CO)=N/C
Barrier: 69.2 ± 0.7 kcal/mol
Reaction energy: 11.8 ± 0.7 kcal/mol

Reactant: CC/C(OC)=C(/CO)NC
Product: CC[C@H]1OC[C@]1(CO)NC
Barrier: 74.9 ± 0.7 kcal/mol
Reaction energy: -0.7 ± 0.7 kcal/mol

Reactant: C=C=C(C)CNCOC
Product: C=CC(=C)C.COC=N
Barrier: 40.2 ± 0.6 kcal/mol
Reaction energy: -13.2 ± 0.6 kcal/mol

Reactant: C=C=C(C)CNCOC
Product: C=C=C(C)CN=C.CO
Barrier: 59.2 ± 0.6 kcal/mol
Reaction energy: 15.1 ± 0.6 kcal/mol